Computed reactions and their energies (gas phase, no zero-point energy; products apart; ±0.8 kcal/mol)

**CP(C)CC(=O)OC(=O)CC(F)(F)F**

| product | reaction energy (kcal/mol) |
|---|---|
| CP(C)C=C=O.O=C(O)CC(F)(F)F | +20.1 |
| CP(C)CC(=O)O/C(O)=C/C(F)(F)F | +16.4 |

---

**O=C(CCl)OC(=O)CC1CO1**

| product | reaction energy (kcal/mol) |
|---|---|
| O=C(O)CCl.O=C=CC1CO1 | +25.1 |
| O=C(O)CC1CO1.O=C=CCl | +29.3 |
| O=C(/C=C\CO)OC(=O)CCl | -11.3 |
| CC(=O)CC(=O)OC(=O)CCl | -27.6 |
| O=C(CC1CO1)O/C(O)=C\Cl | +14.9 |
| O=C(CCl)O/C(O)=C\C1CO1 | +15.7 |

---

**C=CCC(=O)OC(=O)CS(C)(=O)=O**

| product | reaction energy (kcal/mol) |
|---|---|
| C=CC=C=O.CS(=O)(=O)CC(=O)O | +21.8 |
| C=CCC(=O)OC(=O)C=S(C)(=O)O | +30.3 |
| C=CCC(=O)OC(=O)OS(=C)(C)=O | +44.0 |
| C=CCC(=O)OC(=O)CS(=C)(=O)O | +45.2 |
| C=CCC(=O)OC1(O)CS(=C)(=O)O1 | +54.3 |

---

**O=C(CF)OC(=O)CC(F)(F)F**

| product | reaction energy (kcal/mol) |
|---|---|
| O=C(O)CF.O=C=CC(F)(F)F | +23.7 |
| O=C(O)CC(F)(F)F.O=C=CF | +35.8 |
| O=C(CF)CC(F)(F)F.O=C=O | -11.7 |
| F.O=C(C=C(F)F)OC(=O)CF | +28.3 |
| O=C(CF)O/C(O)=C/C(F)(F)F | +16.0 |